Calculated reactions, lowest barriers found (gas phase, electronic energies; reactants and products apart; closed-shell steps only)

Reactions of CCC(N)(CC)N=O
* CC/C(N)=[N+](\[O-])CC, barrier 201 ± 2 kJ/mol, ΔE = -13 ± 2 kJ/mol  ([1,2] shift of a group)

Reactions of BrCNC12CN=C1BO2
* OBC1=NC/C1=N\CBr, barrier 23 ± 3 kJ/mol, ΔE = -187 ± 3 kJ/mol
* C=[N+]=C1[BH-]2OC21NCBr, barrier 118 ± 3 kJ/mol, ΔE = -127 ± 3 kJ/mol  ([1,4] shift of a group)

Reactions of C#CCOC(=N)OCO
* C#CCOC(N)=O.C=O, barrier 73 ± 3 kJ/mol, ΔE = -13 ± 3 kJ/mol  (loss of formaldehyde)
* C#CCOC(=N)O.C=O, barrier 232 ± 3 kJ/mol, ΔE = 74 ± 3 kJ/mol  (loss of formaldehyde)
* C=C=COCO.N=C=O, barrier 249 ± 3 kJ/mol, ΔE = 1 ± 3 kJ/mol  (loss of isocyanic acid)
* C#CCO.N#COCO, barrier 314 ± 3 kJ/mol, ΔE = 118 ± 3 kJ/mol

Reactions of C/N=c1/sonc1S.FC#CC1=CC1
* CN1C(F)=C(C2=CC2)S/C1=C(/S)N=O, barrier 34 ± 4 kJ/mol, ΔE = -297 ± 4 kJ/mol
* C/N=c1/sonc1SC(F)=C=C1CC1, barrier 107 ± 4 kJ/mol, ΔE = -209 ± 4 kJ/mol  (addition)
* C/N=C1/SON2[C@H]3CC3=C=C(F)[C@]12S, barrier 118 ± 4 kJ/mol, ΔE = -95 ± 4 kJ/mol  ([4+2] cycloaddition)

Reactions of CC#C/C(=C/F)SC
* C=S.CC=C=C=CF, barrier 226 ± 2 kJ/mol, ΔE = 166 ± 2 kJ/mol
* C=C=C=C=CF.CS, barrier 294 ± 2 kJ/mol, ΔE = 195 ± 2 kJ/mol  (loss of methanethiol)
* C=C=C=C(CF)SC, barrier 296 ± 3 kJ/mol, ΔE = 40 ± 2 kJ/mol  ([1,5] hydrogen shift)

Reactions of C/C=C\C(=N)S.NC1=NN1CO
* CCC(OCN1N=C1N)C(=N)S, barrier 235 ± 4 kJ/mol, ΔE = -68 ± 4 kJ/mol  (addition)

Reactions of C=C1NCC(O)(F)C1=C
* C=C1NCC(=O)C1=C.F, barrier 167 ± 3 kJ/mol, ΔE = 23 ± 3 kJ/mol  (loss of hydrogen fluoride)
* C=C1C(C)=[NH+]CC1([O-])F, barrier 212 ± 3 kJ/mol, ΔE = 105 ± 3 kJ/mol  ([1,5] hydrogen shift)
* C=c1[nH]cc(O)c1=C.F, barrier 238 ± 3 kJ/mol, ΔE = 58 ± 3 kJ/mol  (loss of hydrogen fluoride)

Reactions of COC[C@H](CP)[C@H](C)N(C)C
* C.C[C@@H]([C@H](C=O)CP)N(C)C, barrier 374 ± 9 kJ/mol, ΔE = -9 ± 3 kJ/mol  (loss of methane)